Isomers, calculated energies in kJ/mol (gas phase, electronic energies; best shapes found; machine-learned potential)

CS/C=[NH+]\C(=O)NC(C)=O  0
CS/C=N\C(=O)[NH2+]C(C)=O  45 ± 3
C=[S+]CNC(=O)NC(C)=O  66 ± 3
C=[S+]C/N=C(\O)NC(C)=O  86 ± 3
CC(=O)NC1=NC[S+](C)O1  88 ± 3
C=C(O)NC1=NC[S+](C)O1  153 ± 3
C=[S+]C/N=C(\[O-])[NH2+]C(C)=O  164 ± 3

NC(=O)CN(C=O)C=O  0
O=CN1CONC(=O)C1  224 ± 3
O=CN1CON=C(O)C1  239 ± 3
O=CN1CON(C=O)C1  264 ± 3
C=NCC(=O)NOC=O  272 ± 3
[O-]C1=NOC/[N+](=C/O)C1  432 ± 3
[O-]C1=NOC/[N+](=C\O)C1  434 ± 3
C=[N+](C=O)CC(=O)N[O-]  443 ± 9

C=C1CC(C2(C)NO2)=C1O  0
C=C=C(O)C(=C)/C(C)=[NH+]/[O-]  14 ± 3
C=C=C(O)C(=C)C(=C)NO  44 ± 3
C=C=C(O)C(=C)C1(C)NO1  54 ± 3
C=C1C(=O)[C@@]1(C)[C@@]1(C)NO1  83 ± 3

C=CCC(=O)CF  0
C=CC(C=O)CF  16 ± 2
FCC1=CCOC1  19 ± 2
C=C/C(=C\O)CF  25 ± 2
C=C/C(=C/O)CF  30 ± 2

CSC(C=O)/C=C/C(N)=O  0
CSC(C=O)/C=C/C(=N)O  46 ± 3
CSC(C=O)C=C=C(N)O  174 ± 3
C[S+]1/C(=C/C=C(/N)[O-])C1O  205 ± 3

C=CC(C=O)CO  0
C=C/C(=C/O)CO  8 ± 1
C[C@@H]1OC[C@H]1C=O  33 ± 1
C[C@@H]1OC[C@@H]1C=O  35 ± 1
C=C[C@@H]1CO[C@H]1O  53 ± 1
C=C[C@@H]1CO[C@@H]1O  54 ± 1
OC[C@@H]1[C@H]2CO[C@@H]12  152 ± 1